Lowest calculated barriers found (gas phase, no zero-point energy; products apart, ions in contact; closed-shell steps only)

Start: COC(C(=O)O)N(C)O

| product | reaction energy (kcal/mol) | barrier (kcal/mol) |
|---|---|---|
| C/N=C/OC.O.O=C=O | -42 ± 1 | 42 ± 1 |
| C/N=C(/OC)C(=O)O.O | -31 ± 1 | 63 ± 1 |
| C=NC(OC)C(=O)O.O | -22 ± 1 | 63 ± 1 |
| CN(C)O.O=CC(=O)O | 10 ± 1 | 65 ± 1 |
| COC(=C(O)O)N(C)O | 24 ± 1 | 77 ± 1 |
| COC(O)N(C)C(=O)O | -52 ± 1 | 78 ± 1 |

Start: O=NOC1CCCC1

| product | reaction energy (kcal/mol) | barrier (kcal/mol) |
|---|---|---|
| N=O.O=C1CCCC1 | 7 ± 2 | 43 ± 1 |
| C1=CCCC1.O=NO | 17 ± 1 | 51 ± 1 |
| O=CCCCCN=O | 2 ± 1 | 59 ± 1 |
| O=N[C@H]1CC[C@@H](O)C1 | -5 ± 1 | 66 ± 2 |

Start: F/C(Br)=N\N1CS1

| product | reaction energy (kcal/mol) | barrier (kcal/mol) |
|---|---|---|
| FC(Br)=[N+]=NC[S-] | 28 ± 2 | 32 ± 2 |
| FC1(Br)N=NCS1 | -29 ± 1 | 42 ± 1 |
| FC(Br)/N=N\C=S | -3 ± 1 | 45 ± 2 |
| C1N=[S+]1.N#CF.[Br-] | 50 ± 2 | 57 ± 2 |

Start: CO[C@]1(O)C(=O)[C@H]1N

| product | reaction energy (kcal/mol) | barrier (kcal/mol) |
|---|---|---|
| CO/C(O)=C(/[O-])C=[NH2+] | -12 ± 1 | 5 ± 1 |
| COC(=O)/C([O-])=C\[NH3+] | -22 ± 1 | 10 ± 1 |
| CO/C(O)=C(\[O-])C=[NH2+] | -19 ± 1 | 13 ± 1 |
| CO/C(O)=C/N.[C-]#[O+] | -30 ± 1 | 25 ± 1 |

Start: C[C@H]1C=CCO[C@@H]1O

| product | reaction energy (kcal/mol) | barrier (kcal/mol) |
|---|---|---|
| CC(C=O)/C=C\CO | 10 ± 1 | 48 ± 1 |
| C=CCC(C)C(=O)O | -16 ± 1 | 78 ± 1 |
| CC/C=C\COC=O | -1 ± 1 | 86 ± 1 |

Start: COP(=O)(OC)O[C@H]1CCC[C@H]1CO

| product | reaction energy (kcal/mol) | barrier (kcal/mol) |
|---|---|---|
| C=O.COP(=O)(OC)OC1CCCC1 | 20 ± 1 | 95 ± 1 |

Start: BCC1(C)NCN1

| product | reaction energy (kcal/mol) | barrier (kcal/mol) |
|---|---|---|
| BCC(C)=N.C=N | 5 ± 1 | 53 ± 1 |
| BN1CNC1(C)C | -38 ± 1 | 71 ± 1 |

Start: C[C@@H](N)C[C@H](N)C(=O)[C@H](C)S

| product | reaction energy (kcal/mol) | barrier (kcal/mol) |
|---|---|---|
| C[C@@H](N)C[C@H](N)[C@]1(O)S[C@H]1C | 9 ± 1 | 38 ± 1 |
| C/C=C/[C@H](N)C(=O)[C@H](C)S.N | 17 ± 1 | 72 ± 1 |
| C[C@@H](N)C/C(N)=C(\O)[C@H](C)S | 6 ± 1 | 74 ± 1 |
| CCS.C[C@@H]1C[C@H](N)C(=O)N1 | -7 ± 1 | 91 ± 1 |